Calculated start, saddle point and product (gas phase, no zero-point energy; machine-learned potential, ±2 kJ/mol)

N/C=C/C=C/CF → N[C@@H]1C=C[C@H]1CF (ring closure (ring of 4))

Start (Å)
C 0.975 0.529 -0.742
C -0.297 0.127 -0.876
C -1.056 -0.690 0.062
C -0.808 -0.731 1.382
N -1.543 -1.437 2.318
C 1.637 1.407 -1.741
F 1.897 2.664 -1.187
H 1.569 0.223 0.111
H -0.824 0.431 -1.775
H -1.889 -1.259 -0.333
H -0.022 -0.119 1.805
H -1.056 -1.675 3.163
H -2.097 -2.197 1.961
H 2.600 1.011 -2.060
H 0.998 1.557 -2.610

Saddle point (Å), 149 kJ/mol above the start
C 0.558 -0.033 -0.753
C -0.808 0.047 -1.183
C -1.545 -0.348 -0.106
C -0.639 -0.226 1.002
N -0.637 -1.127 2.043
C 1.564 0.992 -1.144
F 1.306 2.204 -0.486
H 0.942 -1.013 -0.509
H -1.159 0.438 -2.131
H -2.558 -0.724 -0.043
H -0.299 0.765 1.263
H -0.016 -0.947 2.812
H -0.724 -2.099 1.808
H 2.579 0.700 -0.881
H 1.517 1.215 -2.213

Product (Å), 54 kJ/mol from the start
C 0.395 -0.119 -0.558
C -0.968 -0.051 -1.218
C -1.645 -0.121 -0.064
C -0.407 -0.138 0.803
N -0.290 -1.248 1.721
C 1.361 1.013 -0.783
F 0.743 2.233 -0.533
H 0.924 -1.062 -0.724
H -1.267 0.053 -2.250
H -2.695 -0.137 0.189
H -0.264 0.790 1.356
H 0.581 -1.212 2.233
H -0.321 -2.129 1.226
H 2.215 0.937 -0.107
H 1.721 1.037 -1.812

Changing bonds at start, saddle and product (Å; atoms numbered as listed): C1–C4 3.05, 2.13, 1.58